Lowest calculated barriers found (gas phase, no zero-point energy; machine-learned potential, ±0.5 kcal/mol)

# BrC#C[C@]12C[C@H]1N2

| product | reaction energy (kcal/mol) | barrier (kcal/mol) | kind |
|---|---|---|---|
| C=C(C#CBr)C=N | -44 | 28 |  |
| C=CC(=N)C#CBr | -44 | 32 |  |
| BrC#CC1CC=N1 | -28 | 54 |  |
| BrC#CC1C[C]N1 | 5 | 58 |  |